Calculated barriers (electronic energies, gas phase)

{"reactant": "C=C(OC)C(=O)NC", "reactions_kcal_mol": [{"product": "C=C(OC)/C(O)=N\\C", "barrier": 49.5, "error": 0.6, "type": "[1,3] hydrogen shift"}, {"product": "C=C(O)C(=O)N(C)C", "barrier": 78.5, "error": 0.6}, {"product": "C#CC(=O)NC.CO", "barrier": 80.5, "error": 0.6, "type": "loss of methanol"}, {"product": "C=[NH+]/C([O-])=C(\\C)OC", "barrier": 82.2, "error": 2.1, "type": "[1,5] hydrogen shift"}, {"product": "C=COC.CN=C=O", "barrier": 85.3, "error": 0.6}, {"product": "C=C=C(O)NC.C=O", "barrier": 92.3, "error": 0.6, "type": "loss of formaldehyde"}]}